Substituent effects on [R]C1C[OH+]1 (ring opening), computed (electronic energies, gas phase; lowest routes found; ±0.3 kcal/mol)

R = cyanomethyl: N#CCC1C[OH+]1 → N#CC[CH+]CO

| R | barrier (kcal/mol) | reaction energy (kcal/mol) |
|---|---|---|
| dimethylphosphino | 1.7 | -29.9 |
| bromo | 5.2 | 3.2 |
| chloro | 6.7 | 3.7 |
| oxiranyl | 11.2 | 7.7 |
| fluoro | 11.4 | 6.5 |
| cyanomethyl | 23.6 | 16.6 |
| chloromethyl | 23.7 | 15.0 |